Computed reactant, transition state and product (electronic energies, gas phase; ±0.6 kcal/mol)

NCC1C=C(F)C1=S → NC/C=C/C(F)=C=S (ring opening)

14
reactant, positions in Å
N -0.1 1.2 1.3
C -0.8 1.1 -0.0
C -0.4 -0.2 -0.6
C -0.4 -1.5 0.3
C 1.0 -1.7 -0.0
F 1.8 -2.5 0.4
C 1.1 -0.5 -0.9
S 2.2 0.3 -1.7
H 0.9 1.3 1.2
H -0.5 2.1 1.7
H -0.5 1.9 -0.7
H -1.9 1.1 0.1
H -1.0 -0.4 -1.6
H -1.1 -2.0 0.9

14
transition state, 31 kcal/mol above the reactant
N -0.6 1.3 1.4
C -1.0 1.1 0.0
C -0.5 -0.2 -0.5
C -0.1 -1.3 0.3
C 1.1 -1.8 -0.3
F 1.7 -3.0 -0.2
C 1.5 -0.7 -1.0
S 2.6 0.3 -1.6
H 0.4 1.4 1.4
H -1.0 2.1 1.7
H -0.7 1.8 -0.7
H -2.1 1.1 -0.0
H -0.7 -0.5 -1.5
H -0.3 -1.4 1.3

14
product, +8 kcal/mol relative to the reactant
N -1.3 0.8 1.6
C -1.3 1.1 0.2
C -0.3 0.2 -0.5
C 0.5 -0.7 0.1
C 1.5 -1.5 -0.5
F 1.8 -2.7 0.1
C 2.2 -1.1 -1.6
S 3.0 -0.6 -2.8
H -0.5 1.2 2.1
H -2.1 1.3 2.1
H -1.1 2.1 -0.1
H -2.3 0.8 -0.2
H -0.1 0.4 -1.5
H 0.3 -0.9 1.2

Bond lengths, start to saddle to product (Å; atoms in order): C3–C7 1.55, 2.16, 3.01